Calculated reactions, lowest barriers found (gas phase, no zero-point energy; products apart; closed-shell steps only; machine-learned potential)

Start: OCNO
→ C=[NH+][O-].O: ΔE = +16.3 ± 0.3 kcal/mol, barrier 42.5 ± 0.3 kcal/mol  (loss of water)
→ C=O.NO: ΔE = +21.3 ± 0.3 kcal/mol, barrier 48.2 ± 0.3 kcal/mol  (loss of formaldehyde)
→ C=NO.O: ΔE = +5.3 ± 0.3 kcal/mol, barrier 59.0 ± 0.3 kcal/mol  (loss of water)
→ N=CO.O: ΔE = -34.6 ± 0.3 kcal/mol, barrier 64.9 ± 0.3 kcal/mol  (loss of water)
→ O=CNO.[H][H]: ΔE = +16.1 ± 0.3 kcal/mol, barrier 88.4 ± 0.3 kcal/mol  (loss of hydrogen)


Start: CCN1CC(=S)OC1=O
→ CCN=C=O.O=C1CS1: ΔE = +35.8 ± 0.6 kcal/mol, barrier 57.5 ± 0.6 kcal/mol
→ C=C.OC1=NCC(=S)O1: ΔE = +39.4 ± 0.6 kcal/mol, barrier 63.5 ± 0.6 kcal/mol  (loss of ethylene)
→ C=C(S)OC(=O)/N=C/C: ΔE = +29.8 ± 0.6 kcal/mol, barrier 73.3 ± 0.7 kcal/mol
→ C=C.O=C1NCC(=S)O1: ΔE = +24.9 ± 0.6 kcal/mol, barrier 82.7 ± 0.6 kcal/mol  (loss of ethylene)
→ O=C1OC2(S)CCN1C2: ΔE = +14.4 ± 0.6 kcal/mol, barrier 88.4 ± 0.6 kcal/mol
→ C/C=N\CC(=S)OC=O: ΔE = +34.0 ± 0.6 kcal/mol, barrier 96.8 ± 0.7 kcal/mol